[1,5] shift of a group, calculated barrier and reaction energy (gas phase, electronic energies; closed-shell steps only)

barrier, reaction energy in kcal/mol
OCC12C=CC=C1C2>>OCC1C=CC2=C1C2  63 ± 1  21 ± 1
CSC1=C(Cl)C=CC1(O)P>>CSC1(O)C(P)=CC=C1Cl  54 ± 1  0 ± 1
CSC1=C(Cl)C=CC1(O)P>>CSC1=C(P)C(O)C=C1Cl  46 ± 1  0 ± 1
BrCC#CC1=NCN1>>C=C=C=C1NCN1Br  60 ± 2  32 ± 1
CSC1=C(Cl)C=CC1(O)P>>CSC1=C(O)C(P)C=C1Cl  17 ± 1  -10 ± 1
CS/C(C)=C(/Cl)C#N>>CN=C=C(Cl)C(C)=S  72 ± 2  22 ± 1